Lowest calculated barriers found (gas phase, electronic energies; reactants and products apart; closed-shell steps only)

reaction, barrier, reaction energy (kcal/mol)
C=NSCOC.Cc1cc(S)co1 -> COCSN1C[C@]2(C)C=C(S)[C@H]1O2 | 24.5 ± 0.9 | -6.2 ± 0.9
C=NSCOC.Cc1cc(S)co1 -> COCS/N=C\[C@H]1O[C@H](C)C=C1S | 49.0 ± 0.9 | -7.5 ± 0.9
C=NSCOC.Cc1cc(S)co1 -> C=NSCOCC1(C)C=C(S)CO1 | 63.0 ± 0.9 | -7.2 ± 0.9
C/C=C(\Cl)CO.C1=NSCS1 -> CC(/C(Cl)=C/O)N1CSCS1 | 38.8 ± 0.8 | -10.0 ± 0.8
C/C=C(\Cl)CO.C1=NSCS1 -> C=C[C@](Cl)(CO)[C@@H]1NSCS1 | 41.4 ± 0.8 | -8.2 ± 0.8
C/C=C(\Cl)CO.C1=NSCS1 -> C=CC(Cl)(CO)N1CSCS1 | 44.9 ± 0.8 | -4.8 ± 0.8
C/C=C(\Cl)CO.C1=NSCS1 -> C/C=C(\Cl)CO/C=N\SCS | 55.1 ± 0.8 | 0.9 ± 0.8
C=C=C([SiH3])C1=NOO1.FC1=C=CN=N1 -> C=C=C([SiH2]N1NC=C=C1F)C1=NOO1 | 2.8 ± 2.2 | -82.1 ± 2.2
C=C(CF)CC(=O)C(C)C -> CC1(CF)CC(=O)C1(C)C | 63.0 ± 2.1 | -0.8 ± 0.7
C=C(CF)CC(=O)C(C)C -> C#CCF.C=C(O)C(C)C | 74.0 ± 0.7 | 50.6 ± 0.7
C=C(CF)CC(=O)C(C)C -> C/C(=C/C(=O)C(C)C)CF | 78.8 ± 0.7 | -3.6 ± 0.7
C=C(CF)CC(=O)C(C)C -> CC(C)C1C/C(=C\F)CO1 | 81.0 ± 2.1 | 6.6 ± 0.7
C=C(CF)CC(=O)C(C)C -> CC(C)C(=O)C[C@H]1C[C@H]1F | 82.6 ± 0.7 | 8.1 ± 0.7